[R]C=CC(=O)OC with phosphaethene ([4+2] cycloaddition): computed barriers against R (gas phase, electronic energies; relative to separate molecules; lowest routes found; machine-learned potential, ±0.8 kcal/mol)

R = methoxycarbonyl: C=P.COC(=O)/C=C/C(=O)OC → COC(=O)C1C=C(OC)OCP1

barrier, kcal/mol
C=P.COC(=O)/C=C/B(O)O → COC1=CC(B(O)O)PCO1: 17.3
C=P.COC(=O)/C=C/C(=O)OC → COC(=O)C1C=C(OC)OCP1: 18.1
C=P.COC(=O)/C=C/C#N → COC1=CC(C#N)PCO1: 19.0
C#C/C=C/C(=O)OC.C=P → C#CC1C=C(OC)OCP1: 20.6
C=P.COC(=O)/C=C/C(C)C → COC1=CC(C(C)C)PCO1: 23.9
C=P.COC(=O)/C=C/C1CC1 → COC1=CC(C2CC2)PCO1: 24.6
C=P.COC(=O)/C=C/N(C)C → COC1=CC(N(C)C)PCO1: 26.6